Easiest reactions found, calculated (gas phase, no zero-point energy; products apart; closed-shell steps only; ±0.7 kcal/mol)

**C[C@@H]1CC[C@@](C#N)(ON)O1**
* CC1CCC(=C=N)O1.N=O, Ea = 62.5 kcal/mol, ΔE = +61.0 kcal/mol
* C/C=C/CC(O)(C#N)ON, Ea = 79.3 kcal/mol, ΔE = +8.7 kcal/mol
* C/C=C\CC(O)(C#N)ON, Ea = 84.8 kcal/mol, ΔE = +9.6 kcal/mol
* CC(O)C/C=C(/C#N)ON, Ea = 92.5 kcal/mol, ΔE = +13.5 kcal/mol